Calculated reaction path (gas phase, electronic energies; ±0.6 kcal/mol)

C=C=C1OC(N)P1OC → C=CC(=O)P(C=N)OC

Start (Å)
C -2.0 2.7 -0.2
C -1.5 1.5 -0.4
C -0.9 0.4 -0.5
O -0.8 -0.4 -1.7
C 0.2 -1.3 -1.2
N 0.0 -2.7 -1.5
P 0.0 -0.8 0.6
O 1.5 -0.1 0.8
C 1.9 0.2 2.2
H -1.5 3.6 -0.3
H -3.1 2.8 0.1
H 1.2 -1.0 -1.6
H 0.1 -2.9 -2.5
H -0.8 -3.0 -1.2
H 1.5 -0.6 2.8
H 1.5 1.1 2.5
H 2.9 0.2 2.2

Saddle point (Å), 31.4 kcal/mol above the start
C -2.9 1.3 0.1
C -1.7 0.8 -0.3
C -0.4 0.7 -0.5
O 0.4 0.9 -1.5
C 0.5 -1.4 -1.0
N -0.6 -1.9 -1.5
P 0.3 -0.5 0.7
O 1.9 -0.2 0.7
C 2.4 0.5 1.9
H -3.0 2.3 0.4
H -3.8 0.7 0.0
H 1.5 -1.6 -1.4
H -0.5 -2.2 -2.5
H -1.5 -1.6 -1.2
H 2.1 0.0 2.8
H 2.0 1.5 1.8
H 3.5 0.5 1.8

Product (Å), -24.6 kcal/mol from the start
C -2.7 1.4 -0.9
C -1.9 0.4 -0.5
C -0.5 0.7 -0.0
O 0.0 1.7 -0.1
C 0.4 -1.9 -0.6
N -0.6 -2.6 -0.9
P 0.4 -0.7 0.8
O 2.0 -0.2 0.6
C 2.5 0.6 1.6
H -2.3 2.4 -0.9
H -3.7 1.2 -1.2
H 1.4 -2.0 -1.2
H -0.5 -3.1 -1.7
H -2.3 -0.6 -0.4
H 2.3 0.2 2.6
H 2.1 1.6 1.5
H 3.6 0.6 1.5

Changing bonds at start, saddle and product (Å; atoms numbered as listed): O4-C5 1.48, 2.36, 3.68; N6-H14 1.01, 1.02, 2.59; C2-H14 4.68, 2.57, 1.08